Computed reactions, easiest found (electronic energies, gas phase; relative to separate molecules; products apart, ions in contact)

# CS/C=C/C=O.c1ccoc1

| product | barrier (eV) | reaction energy (eV) | kind |
|---|---|---|---|
| CS/C=C/[C@@H]1O[C@H]2C=C[C@@H]1O2 | 1.35 ± 0.03 | 0.34 ± 0.03 | [4+2] cycloaddition |
| CS/C=C/C(=O)C1C=CCO1 | 2.23 ± 0.03 | -0.22 ± 0.03 | addition |
| CS[C@@H](C=C=O)[C@@H]1CC=CO1 | 2.32 ± 0.03 | -0.07 ± 0.03 | addition |
| CS/C(=C/C=O)C1C=CCO1 | 2.70 ± 0.03 | -0.05 ± 0.03 | addition |
| O=C/C=C/SCC1C=CCO1 | 2.88 ± 0.03 | -0.02 ± 0.03 | addition |
| CS/C=C/C(=O)C1CC=CO1 | 2.92 ± 0.03 | -0.35 ± 0.03 | addition |

* * *

# C/C=C/N=O.C=C(F)CC=O

| product | barrier (eV) | reaction energy (eV) | kind |
|---|---|---|---|
| C/C=C/NOC/C(F)=C/C=O | 1.28 ± 0.04 | -0.69 ± 0.03 | addition |
| C=C(F)CC(=O)O/N=C\CC | 1.31 ± 0.03 | -1.98 ± 0.03 | addition |
| CC(CN=O)C/C(F)=C/C=O | 1.40 ± 0.09 | -0.97 ± 0.03 | addition |
| C=C[C@@H](N=O)[C@@H](O)CC(=C)F | 1.48 ± 0.03 | -0.42 ± 0.03 | addition |
| C=C[C@@H](C[C@@H](F)CC=O)N=O | 1.77 ± 0.03 | -0.75 ± 0.03 | addition |
| C=C[C@@H](C[C@H](F)CC=O)N=O | 1.85 ± 0.03 | -0.78 ± 0.03 | addition |

* * *

# CP(C)/C=C/C=O.NO

| product | barrier (eV) | reaction energy (eV) | kind |
|---|---|---|---|
| CP(C)C(/C=C\O)NO | 0.87 ± 0.03 | -0.38 ± 0.03 | addition |
| CP(C)C(/C=C\O)ON | 1.21 ± 0.03 | -0.21 ± 0.03 | addition |
| CP(C)/C=C/C(O)ON | 1.63 ± 0.03 | -0.43 ± 0.03 | addition |
| CP(C)C(CC=O)ON | 2.05 ± 0.03 | -0.53 ± 0.03 | addition |
| CP(C)CC(C=O)ON | 2.51 ± 0.03 | -0.56 ± 0.03 | addition |

* * *

# C=[N+](C)[O-].COC/C=C/C=O

| product | barrier (eV) | reaction energy (eV) | kind |
|---|---|---|---|
| COC[C@@H]1ON(C)C[C@H]1C=O | 0.40 ± 0.03 | -1.23 ± 0.03 | [3+2] cycloaddition |
| C=N[O-].C[O+](C)C/C=C/C=O | 3.13 ± 0.03 | 2.75 ± 0.03 | substitution at carbon |
| C=[N+](C)OC.O=C/C=C/C[O-] | 3.34 ± 0.03 | 1.80 ± 0.03 | substitution at carbon |

* * *

# O=C/C=C/CO.S

| product | barrier (eV) | reaction energy (eV) | kind |
|---|---|---|---|
| O/C=C\C(S)CO | 0.84 ± 0.02 | -0.58 ± 0.02 | addition |
| OC/C=C/C(O)S | 1.58 ± 0.02 | -0.34 ± 0.02 | addition |
| O=CCC(S)CO | 2.01 ± 0.02 | -0.82 ± 0.02 | addition |
| O=CC(S)CCO | 2.17 ± 0.02 | -0.87 ± 0.02 | addition |

* * *

# C/C(=C\O[SiH3])OCS

| product | barrier (eV) | reaction energy (eV) | kind |
|---|---|---|---|
| C=S.CC(=O)CO[SiH3] | 1.39 ± 0.02 | 0.22 ± 0.02 |  |
| C/C(O)=C\O[SiH3].C=S | 1.82 ± 0.02 | 0.73 ± 0.02 |  |
| C=C(C=O)OCS.[SiH4] | 3.21 ± 0.03 | 1.80 ± 0.02 |  |